Easiest reactions found, calculated (electronic energies, gas phase; products apart; closed-shell steps only; from a machine-learned potential)

**C=C(Br)C(C=N)(CC)SC=O**
- CC/C(C=N)=C(\C)Br.O=C=S: activation energy 35.9 ± 0.8 kcal/mol   reaction energy -21.5 ± 0.8 kcal/mol
- C=C.C=C(Br)/C(=C/N)SC=O: activation energy 51.4 ± 0.8 kcal/mol   reaction energy 16.9 ± 0.8 kcal/mol  (loss of ethylene)
- C=C(Br)/C(C=N)=C/C.OC=S: activation energy 52.0 ± 0.8 kcal/mol   reaction energy 19.6 ± 0.8 kcal/mol
- CC/C(C=N)=C(\Br)COC=S: activation energy 59.3 ± 0.8 kcal/mol   reaction energy 5.6 ± 0.8 kcal/mol  ([3,3] sigmatropic shift)
- C=C(Br)C(S)(C=N)CCC=O: activation energy 76.6 ± 0.8 kcal/mol   reaction energy 4.0 ± 0.8 kcal/mol

* * *

**CCNC(=O)C#CC(C)F**
- CC/N=C(/O)C#CC(C)F: activation energy 46.5 ± 0.7 kcal/mol   reaction energy 12.4 ± 0.7 kcal/mol  ([1,3] hydrogen shift)
- C=CC#CC(=O)NCC.F: activation energy 61.6 ± 0.7 kcal/mol   reaction energy 11.3 ± 0.7 kcal/mol  (loss of hydrogen fluoride)
- C#CC(C)F.CCN=C=O: activation energy 75.0 ± 0.7 kcal/mol   reaction energy 18.1 ± 0.7 kcal/mol

* * *

**CCC(=S)CCC(C)N**
- CC/C(S)=C/CC(C)N: activation energy 63.8 ± 0.6 kcal/mol   reaction energy 3.2 ± 0.6 kcal/mol  ([1,3] hydrogen shift)
- CC[C@@H]1CC[C@@H](C)NS1: activation energy 67.2 ± 0.6 kcal/mol   reaction energy -5.4 ± 0.6 kcal/mol
- C=CCCC(=S)CC.N: activation energy 74.8 ± 0.6 kcal/mol   reaction energy 17.7 ± 0.6 kcal/mol  (loss of ammonia)
- C.CCC(=S)CCC=N: activation energy 88.6 ± 2.1 kcal/mol   reaction energy 17.8 ± 0.6 kcal/mol  (loss of methane)
- CC=N.CCC(=S)CC: activation energy 104.4 ± 0.6 kcal/mol   reaction energy 19.4 ± 0.6 kcal/mol

* * *

**C#CONC1=C(S)C1**
- N=C1CC1(S)C=C=O: activation energy 3.9 ± 0.6 kcal/mol   reaction energy -90.8 ± 0.6 kcal/mol  ([3,3] sigmatropic shift)

* * *

**C=NOC1=C=CC=C1**
- C1=CC23ON2CC3=C1: activation energy 12.6 ± 2.1 kcal/mol   reaction energy -35.6 ± 2.1 kcal/mol
- C=NC1=CC=CC1=O: activation energy 15.2 ± 2.1 kcal/mol   reaction energy -103.9 ± 2.1 kcal/mol  ([1,3] shift of a group)

* * *

**O=C1CC=C2C(=O)C2=C1F**
- C=CC1=C(C(F)=C=O)C1=O: activation energy 28.0 ± 0.7 kcal/mol   reaction energy 5.5 ± 0.7 kcal/mol  (ring opening)
- O=C1C2=C1C(F)C(=O)C=C2: activation energy 36.7 ± 0.8 kcal/mol   reaction energy -10.1 ± 0.7 kcal/mol  ([1,5] hydrogen shift)
- O=C1C2=C1C(F)=C(O)C=C2: activation energy 49.5 ± 0.7 kcal/mol   reaction energy -30.9 ± 0.7 kcal/mol  ([1,3] hydrogen shift)
- O=C1C=C[C@@]23C(=O)[C@H]2[C@]13F: activation energy 60.9 ± 0.7 kcal/mol   reaction energy -14.2 ± 0.7 kcal/mol

* * *

**SCC1=CCCO1**
- C1COC2(C1)CS2: activation energy 43.6 ± 0.5 kcal/mol   reaction energy -0.3 ± 0.5 kcal/mol
- C/C=C\C(=O)CS: activation energy 66.4 ± 0.5 kcal/mol   reaction energy -2.6 ± 0.5 kcal/mol
- SCC1=C[CH-]C[OH+]1: activation energy 83.8 ± 0.5 kcal/mol   reaction energy 68.0 ± 0.5 kcal/mol  (hydrogen shift)
- C1=COCC1.C=S: activation energy 90.3 ± 0.5 kcal/mol   reaction energy 31.0 ± 0.5 kcal/mol

* * *

**C=C1CC(=O)CCC1SS**
- O=C1CC[C@@H]2SSC[C@H]2C1: activation energy 56.8 ± 2.1 kcal/mol   reaction energy -13.8 ± 0.7 kcal/mol
- C=C(C)C(CC=C=O)SS: activation energy 68.8 ± 2.1 kcal/mol   reaction energy 23.9 ± 0.7 kcal/mol
- C=C1CC(=O)CCC1=S.S: activation energy 70.8 ± 2.1 kcal/mol   reaction energy 20.8 ± 0.7 kcal/mol  (loss of hydrogen sulfide)
- C#CC(CCC(=C)O)SS: activation energy 86.0 ± 0.7 kcal/mol   reaction energy 45.3 ± 0.7 kcal/mol

* * *

**FCCNCCC(F)S**
- F.FCCNCCC=S: activation energy 46.4 ± 0.6 kcal/mol   reaction energy 13.2 ± 0.6 kcal/mol  (loss of hydrogen fluoride)
- F.FCCNC/C=C/S: activation energy 60.8 ± 0.6 kcal/mol   reaction energy 15.9 ± 0.6 kcal/mol  (loss of hydrogen fluoride)
- C=CNCCC(F)S.F: activation energy 68.2 ± 0.6 kcal/mol   reaction energy 9.2 ± 0.6 kcal/mol  (loss of hydrogen fluoride)
- F/C=C/CNCCF.S: activation energy 78.0 ± 0.6 kcal/mol   reaction energy 24.7 ± 0.6 kcal/mol  (loss of hydrogen sulfide)
- CCNCCF.FC=S: activation energy 93.6 ± 2.1 kcal/mol   reaction energy 20.7 ± 0.6 kcal/mol
- FCCNCC(F)CS: activation energy 94.0 ± 2.1 kcal/mol   reaction energy -0.3 ± 0.6 kcal/mol

* * *

**N#C[C@@]1(O)OC[C@@H]1Br**
- N#CC(=O)C(Br)CO: activation energy 43.7 ± 0.6 kcal/mol   reaction energy -12.3 ± 0.6 kcal/mol
- N#CC(=O)OCCBr: activation energy 81.3 ± 0.6 kcal/mol   reaction energy -21.0 ± 0.6 kcal/mol
- N=C=C(O)C(Br)C=O: activation energy 83.5 ± 0.6 kcal/mol   reaction energy 12.7 ± 0.6 kcal/mol

* * *

**C=C/C(=C\C)CC(C)C**
- C=C(C)C.CC=C=CC: activation energy 68.5 ± 0.4 kcal/mol   reaction energy 35.3 ± 0.4 kcal/mol
- C=CC1(CC(C)C)CC1: activation energy 72.2 ± 0.4 kcal/mol   reaction energy 10.0 ± 0.4 kcal/mol

* * *

**[SiH3]C1=NN1**
- [SiH3][NH+]1[C-]=N1: activation energy 21.3 ± 0.3 kcal/mol   reaction energy 1.1 ± 0.3 kcal/mol  ([1,2] shift of a group)
- N=C=N[SiH3]: activation energy 23.5 ± 2.0 kcal/mol   reaction energy -73.9 ± 0.3 kcal/mol
- NC1=N[SiH2]1: activation energy 42.4 ± 2.0 kcal/mol   reaction energy -49.7 ± 0.3 kcal/mol
- [H][H].[SiH2]=C1N=N1: activation energy 70.7 ± 0.5 kcal/mol   reaction energy 48.6 ± 0.3 kcal/mol  (loss of hydrogen)